Computed reactions, easiest found (gas phase, no zero-point energy; products apart)

From CC1=C(CN=N)CCN1

| product | barrier (kcal/mol) | reaction energy (kcal/mol) | kind |
|---|---|---|---|
| C=C1CCNC1C.N#N | 14.3 ± 0.6 | -46.6 ± 0.6 | loss of nitrogen |
| C=C1CCNC1(C)N=N | 39.3 ± 2.1 | 2.1 ± 0.6 | [1,3] shift of a group |
| CC1=[NH+]CC/C1=C/N[NH-] | 57.6 ± 0.7 | 13.9 ± 0.6 | [1,2] hydrogen shift |
| CC1=C(/C=N/N)CCN1 | 61.5 ± 0.6 | -10.9 ± 0.6 | [1,3] hydrogen shift |

* * *

From CC#CC1CC=C=C(Cl)O1

| product | barrier (kcal/mol) | reaction energy (kcal/mol) | kind |
|---|---|---|---|
| C=CC#CCl.CC#CC=O | 40.3 ± 0.7 | 7.1 ± 0.7 | retro-[4+2] cycloaddition |
| C=CC1=C(Cl)OC=C=C1C | 55.6 ± 0.8 | -21.7 ± 0.7 | [3,3] sigmatropic shift |